Calculated reactions (gas phase, no zero-point energy; reactants and products apart; closed-shell steps only)

CCNC(C)C[C:1]#C[CH2:2][OH:3]>>CCNC(C)C[C:1](=C=[CH2:2])[OH:3]
broken C2–O3; formed C1–O3
ΔE -1.4 ± 0.7 kcal/mol   activation energy 71.0 ± 0.7 kcal/mol

CCNC(C)[CH2:1]C#C[CH2:2][OH:3]>>CCNC(C)[CH:1]=C=C=[CH2:2].[OH2:3]
broken C1–H4, C2–O3; formed O3–H4
ΔE 18.9 ± 0.7 kcal/mol   activation energy 76.6 ± 0.7 kcal/mol

CCNC(C)C[C:1]#[C:2]C[OH:3]>>CCNC(C)C/[CH:1]=[C:2]1\C[O:3]1
broken O3–H4; formed C1–H4, C2–O3
ΔE 7.5 ± 0.7 kcal/mol   activation energy 79.6 ± 0.7 kcal/mol

* * *

CC/C=C(\C#CCN)[NH:1][CH2:2][CH3:3]>>CC/C=C(\C#CCN)[N:1]=[CH2:2].[CH4:3]
broken N1–H4, C2–C3; formed C3–H4
ΔE 16.9 ± 0.8 kcal/mol   activation energy 89.8 ± 2.2 kcal/mol

* * *

COC(=O)N[BH2:1].C[BH-]1[SH+]C1[C:3]#[CH:2]>>COC(=O)N[BH:1][C:3](C1[SH+][BH-]1C)=[CH2:2]
broken B1–H4; formed B1–C3, H4–C2
ΔE -48.6 ± 0.8 kcal/mol   activation energy 12.8 ± 0.9 kcal/mol

BN[C:1](OC)=[O:2].C[BH-]1[SH+][CH:4]1C#[CH:3]>>BN[CH:1](OC)[O:2][CH:3]=C=[C:4]1[SH+][BH-]1C
broken C4–H5; formed C1–H5, O2–C3
ΔE 20.6 ± 0.8 kcal/mol   activation energy 66.0 ± 0.8 kcal/mol

* * *

C[C:3](C(O)P)=[NH:4].NO[C:1]1=C([SH:2])C1>>C[C@@:3]([C@H](O)P)([C@:1]1(ON)CC1=[S:2])[NH2:4]
broken S2–H5; formed C1–C3, H5–N4
ΔE -30.0 ± 0.8 kcal/mol   activation energy 17.2 ± 0.8 kcal/mol

CC(=N)C(O)[PH2:3].NO[C:1]1=[C:2](S)C1>>CC(=N)[C@H](O)[PH:3][C@@:1]1(ON)C[C@@H:2]1S
broken P3–H4; formed C1–P3, C2–H4
ΔE -51.1 ± 0.8 kcal/mol   activation energy 34.1 ± 0.8 kcal/mol

* * *

CC(C)N=[C:2]=[CH2:1].N=C1C[CH:3]=N[CH2:4]1>>CC(C)/N=[C:2](/[CH3:1])[CH:3]1CC(=N)[CH:4]=N1
broken C4–H5; formed C1–H5, C2–C3
ΔE -32.9 ± 0.8 kcal/mol   activation energy 38.0 ± 0.8 kcal/mol

* * *

C[C:1]#C[S:2][CH2:3]Cl>>C[C:1](=C=[S:2])[CH2:3]Cl
broken S2–C3; formed C1–C3
ΔE -15.3 ± 0.4 kcal/mol   activation energy 55.6 ± 0.4 kcal/mol

C[C:1]#[C:2][S:3][CH2:4][Cl:5]>>C[C:1]1=[C:2]([S:3][Cl:5])[CH2:4]1
broken S3–C4, C4–Cl5; formed C1–C4, C2–C4, S3–Cl5
ΔE 15.5 ± 0.4 kcal/mol   activation energy 63.3 ± 0.4 kcal/mol

C[C:1]#CS[CH2:2]Cl>>C/[CH:1]=[C-]/[S+]=[CH:2]/Cl
broken C2–H3; formed C1–H3
ΔE 38.5 ± 0.5 kcal/mol   activation energy 64.1 ± 0.4 kcal/mol

ClCSC#[C:2][CH3:1]>>ClCS[C][CH:2]=[CH2:1]
broken C1–H3; formed C2–H3
ΔE 30.0 ± 0.4 kcal/mol   activation energy 72.4 ± 0.5 kcal/mol